[2+2] cycloaddition, calculated (electronic energies, gas phase; relative to separate molecules; closed-shell steps only; from a machine-learned potential, ±0.6 kcal/mol)

(barrier, reaction energy; kcal/mol)
C=P.CC(=O)CC(=O)F → CC(=O)CC1(F)CPO1: 41.0, -20.3
C=CO.N#CCC(=O)F → N#CC[C@@]1(F)C[C@@H](O)O1: 34.1, -8.2
C=CN(C)C.CC(=O)F → CN(C)[C@@H]1C[C@](C)(F)O1: 24.0, -1.1
C=P.O=C(F)CO → OCC1(F)CPO1: 38.1, -20.0
C=P(C)(C)C.CC(=O)CC(=O)F → CC(=O)CC1(F)CP(C)(C)(C)O1: -3.0, -28.8
C=COC.CC(=O)F → CO[C@@H]1C[C@@](C)(F)O1: 40.8, -3.2
C=CC(=C)C.CC(=O)F → C=C[C@@]1(C)CO[C@]1(C)F: 65.5, 7.2
C=P.CN(C)CC(=O)F → CN(C)CC1(F)CPO1: 37.6, -20.0
CC(=O)F.O=COO → C[C@]1(F)O[C@@H](OO)O1: 45.0, 15.2
O=C(F)CCl.O=CO → O[C@H]1O[C@](F)(CCl)O1: 41.0, 12.4
BO.O=C(F)CF → FCC1(F)O[BH2-][OH+]1: 22.6, 10.5
C=P.O=CCC(=O)F → O=C(F)CC1CPO1: 33.4, -28.6